Loss of acetylene, calculated (gas phase, no zero-point energy; products apart; closed-shell steps only; machine-learned potential)

(barrier, reaction energy; eV)
- C=CCC#COC → C#C.C=C=COC: 2.93 ± 0.01, 1.36 ± 0.01
- C=CC(C#CC)C=C → C#C.C=CC=C=CC: 2.95 ± 0.01, 1.54 ± 0.01
- C=CC(C#CC)C=C → C#C.CC#C/C=C\C: 2.98 ± 0.01, 1.39 ± 0.01
- C=CSCCOC → C#C.COCCS: 4.08 ± 0.09, 1.65 ± 0.02
- C#CC(C)(C)C(C)COCC → C#C.CCOCC(C)=C(C)C: 4.44 ± 0.02, 1.15 ± 0.02